Partners for O=C(F)CC(F)(F)F: lowest computed barriers found (gas phase, no zero-point energy; reactants and products apart; closed-shell steps only; from a machine-learned potential, ±3 kJ/mol)

- acetic acid → CC(=O)OC(O)(F)CC(F)(F)F (barrier 49 kJ/mol, reaction energy -17 kJ/mol)
- methanethiol → CSC(=O)CC(F)(F)F.F (barrier 143 kJ/mol, reaction energy -24 kJ/mol)
- 1,3-butadiene → FC(F)(F)CC1(F)CC=CCO1 (barrier 134 kJ/mol, reaction energy -76 kJ/mol)
- hydroxylamine → F.O=C(CC(F)(F)F)NO (barrier 85 kJ/mol, reaction energy -38 kJ/mol)
- borane → BF.O=CCC(F)(F)F (barrier 48 kJ/mol, reaction energy -153 kJ/mol)
- 2-methoxybutadiene → C=CC(CO/C(F)=C/C(F)(F)F)OC (barrier 247 kJ/mol, reaction energy +69 kJ/mol)